Loss of ethylene, calculated reaction energy and barrier (gas phase, no zero-point energy; products apart; closed-shell steps only; machine-learned potential)

(reaction energy, barrier; kJ/mol)
C=CCC(C#N)C(F)(F)F | C=C.C=C(C#N)C(F)(F)F | 116 ± 3 | 307 ± 3
C=CC(NC)C1(C)CCC1 | C/N=C/C1(C)CCC1.C=C | 69 ± 3 | 431 ± 3
CCC#C[SiH2]N | C#C[SiH2]N.C=C | 129 ± 2 | 478 ± 2
O=C(O)CCO[N+](=O)[O-] | C=C.O=C(O)O[N+](=O)[O-] | 117 ± 3 | 316 ± 3
CC#CC(CC)CF | C=C.CC=C=CCF | 126 ± 2 | 262 ± 2
CCCCC(CCC)C(C)=O | C=C.CCCCC(C)C(C)=O | 105 ± 2 | 402 ± 9